Loss of methylamine: 4 computed examples (electronic energies, gas phase; products apart; closed-shell steps only; ±0.7 kcal/mol)

(barrier, reaction energy; kcal/mol)
C=CC(C)CCNC>>C=CC(C)C=C.CN  71.1  18.6
CNC(C)(C)CC(C)=S>>C=C(C)CC(C)=S.CN  71.0  19.5
CC[C@]1(NC)C[SiH2][C@H](O)N1>>CCC1=NC(O)[SiH2]C1.CN  47.1  9.7
CC(S)(CN)/C(F)=C/CN>>CC(=S)/C(F)=C/CN.CN  70.2  20.1